Calculated reactions, lowest barriers found (gas phase, no zero-point energy; relative to separate molecules; machine-learned potential, ±0.03 eV)

reaction, barrier, reaction energy (eV)
CC(O)C#N.Nc1ccc[nH]1>>C[C@@H](O)C(=N)[C@@H]1C=CNC1=N  1.27  -0.15
CC(O)C#N.Nc1ccc[nH]1>>C[C@@H](O)C(=N)[C@H]1C=CN=C1N  1.76  -0.25
Nc1cocn1.OC1O/C1=C\Cl>>NC1=N[C@@H]([C@H](Cl)C(=O)C=O)OC1  0.62  -2.03
Nc1cocn1.OC1O/C1=C\Cl>>N=C1N=CO[C@@H]1[C@@H](Cl)[C@@H]1O[C@H]1O  1.48  -1.35
Nc1cocn1.OC1O/C1=C\Cl>>N=C1N=CO[C@@H]1[C@@]1(CCl)O[C@@H]1O  1.57  -1.41
C/C(N=O)=C1/COCC1(C)P>>CC1=NOP[C@@]12COC[C@H]2C  1.91  -1.67
C/C(N=O)=C1/COCC1(C)P>>C/C(=N\O)[C@@]12COC[C@]1(C)P2  2.42  -0.82
C/C(N=O)=C1/COCC1(C)P>>C/C(=N\O)[C@@]12COC[C@]1(P)C2  3.85  -0.43